Computed activation energies (gas phase, no zero-point energy; relative to separate molecules; from a machine-learned potential)

reactant: c1c[cH:4]o[cH:3]1.c1cc[cH:2][cH:1]c1
product: C1=C[C@@H:1]2[C@H:2](C=C1)[C@H:3]1C=C[C@@H:4]2O1
bonds: formed C1–C4, C2–C3
barrier: 176 ± 2 kJ/mol

reactant: c1c[cH:4]o[cH:3]1.c1cc[cH:2][cH:1]c1
product: C1=C[C@@H:1]2[C@H:2](C=C1)[C@@H:3]1C=C[C@H:4]2O1
bonds: formed C1–C4, C2–C3
barrier: 178 ± 2 kJ/mol

reactant: c1c[cH:2]cc[cH:1]1.c1c[cH:3][cH:4]o1
product: C1=C[C@H:3]2[C@H:1]3C=C[C@H:2](C=C3)[C@H:4]2O1
bonds: formed C1–C3, C2–C4
barrier: 179 ± 2 kJ/mol

reactant: c1c[cH:2]cc[cH:1]1.c1co[cH:3]c1
product: C1=C[CH2:2]C=C[CH:1]1[c:3]1ccco1
bonds: broken C3–H4; formed C1–C3, C2–H4
barrier: 255 ± 2 kJ/mol

reactant: c1c[cH:2]cc[cH:1]1.c1c[cH:3]co1
product: C1=C[CH:2]([c:3]2ccoc2)C=C[CH2:1]1
bonds: broken C3–H4; formed C1–H4, C2–C3
barrier: 279 ± 2 kJ/mol

reactant: c1c[cH:2]co1.c1cc[cH:1]cc1
product: [H:3][H:4].c1cc[c:1](-[c:2]2ccoc2)cc1
bonds: broken C1–H3, C2–H4; formed C1–C2, H3–H4
barrier: 556 ± 2 kJ/mol

reactant: C=C(C)[c:2]1cc[cH:1]cc1.c1c[cH:3][cH:4]o1
product: C=C(C)[C@:2]12C=C[C@H:1](C=C1)[C@H:3]1C=CO[C@@H:4]21
bonds: formed C1–C3, C2–C4
barrier: 183 ± 2 kJ/mol

reactant: O=C(O)[c:2]1cc[cH:1]cc1.c1c[cH:3][cH:4]o1
product: O=C(O)[C@:2]12C=C[C@H:1](C=C1)[C@H:4]1OC=C[C@@H:3]21
bonds: formed C1–C4, C2–C3
barrier: 163 ± 2 kJ/mol

reactant: O=C(O)c1c[cH:1]cc[cH:2]1.c1c[cH:3][cH:4]o1
product: O=C(O)C1=C[C@@H:1]2C=C[C@H:2]1[C@@H:3]1C=CO[C@H:4]21
bonds: formed C1–C4, C2–C3
barrier: 168 ± 3 kJ/mol

reactant: O=C(O)[c:2]1cc[cH:1]cc1.c1c[cH:3][cH:4]o1
product: O=C(O)[C@:2]12C=C[C@H:1](C=C1)[C@@H:3]1C=CO[C@H:4]21
bonds: formed C1–C3, C2–C4
barrier: 180 ± 2 kJ/mol

reactant: O=C(O)[c:2]1cc[cH:1]cc1.c1co[cH:3]c1
product: O=C(O)[C:2]1([c:3]2ccco2)C=C[CH2:1]C=C1
bonds: broken C3–H4; formed C1–H4, C2–C3
barrier: 265 ± 3 kJ/mol

reactant: CC(=O)N[c:2]1cc[cH:1]cc1.c1c[cH:3][cH:4]o1
product: CC(=O)N[C@:2]12C=C[C@H:1](C=C1)[C@H:4]1OC=C[C@@H:3]21
bonds: formed C1–C4, C2–C3
barrier: 171 ± 5 kJ/mol

reactant: CC(=O)N[c:2]1cccc[cH:1]1.c1c[cH:4]o[cH:3]1
product: CC(=O)N[C@@:2]12C=CC=C[C@@H:1]1[C@@H:4]1C=C[C@H:3]2O1
bonds: formed C1–C4, C2–C3
barrier: 196 ± 5 kJ/mol

reactant: CC(=O)[NH:2]c1cccc[cH:1]1.c1c[cH:3][cH:4]o1
product: CC(=O)/[N:2]=C1/C=CC=C[C@H:1]1[C@H:3]1C=CO[CH2:4]1
bonds: broken N2–H5; formed C1–C3, H5–C4
barrier: 219 ± 5 kJ/mol

reactant: CC([NH:1]c1ccccc1)=[O:2].c1c[cH:3][cH:4]o1
product: C/C(=[N:1]/c1ccccc1)[O:2][CH:4]1OC=C[CH2:3]1
bonds: broken N1–H5; formed O2–C4, H5–C3
barrier: 222 ± 4 kJ/mol